Calculated reaction energies (electronic energies, gas phase; reactants and products apart; closed-shell steps only; from a machine-learned potential)

**C=CC1=C[C@H]2NCC[C@@]2(C)O1**

| product | reaction energy (kcal/mol) |
|---|---|
| C=CC(=O)/C=C1/NCCC1C | -5.9 ± 0.8 |

* * *

**CCC(F)(C=O)C(=S)C=S**

| product | reaction energy (kcal/mol) |
|---|---|
| CCC1(F)[C-]2C3SC1O[S+]23 | 32.8 ± 0.8 |
| CC/C(F)=C\OSC=C=S | 26.4 ± 0.7 |
| C=C.O=C/C(F)=C(/S)C=S | 23.6 ± 0.7 |
| CC[C@]1(F)C(=C=S)S[C@@H]1O | 4.6 ± 0.7 |
| CCC(F)(C=O)C(S)=C=S | 0.9 ± 0.7 |

* * *

**C=C(CO)P/C(C)=C/P**

| product | reaction energy (kcal/mol) |
|---|---|
| C=C(CO)P1[C@@H](C)[C@H]1P | -3.2 ± 0.6 |
| C[C@]12P[C@@]1(CO)C[C@H]2P | 2.2 ± 0.6 |

* * *

**CNC(O)=C=C=S**

| product | reaction energy (kcal/mol) |
|---|---|
| CNC(=O)C=C=S | -16.4 ± 0.5 |
| CNC(=O)C#CS | 0.9 ± 0.5 |
| C[NH2+]C(=O)C#C[S-] | 16.5 ± 0.5 |
| CN.O=C=C=C=S | 10.6 ± 0.5 |
| C/N=C(\O)C#CS | 16.4 ± 0.5 |
| C/N=C(\O)C=C=S | -1.3 ± 0.5 |
| CN=C=C=C=S.O | 20.6 ± 0.5 |

* * *

**CC(F)C(N)=O.N#CC(O)CF**

| product | reaction energy (kcal/mol) |
|---|---|
| C[C@H](F)C(=N)OC(=N)[C@H](O)CF | 3.8 ± 0.8 |
| C[C@H](F)[C@@](N)(O)N=C=C(O)CF | 30.1 ± 0.8 |
| C[C@H](F)C(=O)NC(=N)[C@H](O)CF | -12.8 ± 0.8 |
| C[C@H](F)[C@](N)(O)[C@H](F)[C@@H](O)C#N | -0.6 ± 0.8 |

* * *

**COC1C=C(CO)OO1**

| product | reaction energy (kcal/mol) |
|---|---|
| COC(=O)CC(=O)CO | -86.8 ± 0.4 |
| CO[C@H]1O[C@H]1C(=O)CO | -44.9 ± 0.4 |
| C=O.OCC1C=COO1 | 18.4 ± 0.4 |

* * *

**CC1C(=O)/C1=C(\N)Cl**

| product | reaction energy (kcal/mol) |
|---|---|
| CC1C(O)=C1C(=N)Cl | 8.9 ± 0.6 |
| CC1C(=O)C1=C=N.Cl | 22.6 ± 0.6 |
| C[C@H]1C(=O)[C@H]1C(=N)Cl | -7.5 ± 0.6 |

* * *

**C/C=C(\CC)N/C(Cl)=C/NS**

| product | reaction energy (kcal/mol) |
|---|---|
| C/C=C(\CC)N=C=CNS.Cl | 27.9 ± 0.8 |
| C/C=C(\CC)NC(Cl)/C=[NH+]\[S-] | 2.1 ± 0.8 |
| CC[C-](CC)/[NH+]=C(Cl)\C=N\S | 18.8 ± 0.8 |
| C/C=C(CC)/N=C(\Cl)CNS | -3.8 ± 0.8 |
| CC#CCC.N=C(Cl)CNS | 28.0 ± 0.8 |

* * *

**CC(N)(Br)OC=O**

| product | reaction energy (kcal/mol) |
|---|---|
| CC(N)=O.O=CBr | 5.0 ± 0.5 |
| Br.CC(=N)OC=O | 14.3 ± 0.6 |
| CC(=N)Br.O=CO | 9.7 ± 0.5 |
| C=C(N)Br.O=CO | 19.6 ± 0.5 |

* * *

**CS/C(S)=C/C(C)C**

| product | reaction energy (kcal/mol) |
|---|---|
| C[SH+]/C([S-])=C/C(C)C | 30.8 ± 0.6 |
| CSC(=S)CC(C)C | -11.9 ± 0.6 |
| C.C/C=C/C(=S)SC | 6.6 ± 0.6 |
| C.C/C=C\C(=S)SC | 9.6 ± 0.6 |

* * *

**C=C=C(O)OC**

| product | reaction energy (kcal/mol) |
|---|---|
| C=CC(=O)OC | -44.0 ± 0.2 |
| C=C[C-](O)[O+]=C | 22.8 ± 2.0 |
| C=O.CC#CO | 19.7 ± 0.2 |
| C=C(C)C(=O)O | -57.3 ± 0.2 |
| C#CC(=O)OC.[H][H] | 10.7 ± 0.2 |

* * *

**C=C[C@](O)(S)[C@@H](C)Cl**

| product | reaction energy (kcal/mol) |
|---|---|
| C=C[C@@](O)(Cl)[C@H](C)S | -1.2 ± 0.6 |
| C=CC(=S)C(C)Cl.O | 9.1 ± 0.6 |
| C=CC(=O)C(C)Cl.S | 7.9 ± 0.6 |
| C=CC(O)(S)C=C.Cl | 21.2 ± 0.6 |
| C/C=C(\O)S.C=CCl | 23.5 ± 0.6 |
| C=C=C(S)C(C)Cl.O | 24.1 ± 0.6 |
| C=C[C@](C)(O)[C@H](S)Cl | 1.4 ± 0.6 |